Isomers, calculated energies in kJ/mol (gas phase, no zero-point energy; best shapes found)

isomer,energy
CS(=O)C#CCCCl,0
C[S+](O)C#C[CH-]CCl,107 ± 2
[CH2-][S+](O)C#CCCCl,126 ± 2
C[S+](O)/[C-]=C1/CC1Cl,159 ± 2

isomer,energy
CC#CCC#CBr,0
C=C=C1C/C1=C\Br,24 ± 2
CC1=CC1C#CBr,65 ± 2

isomer,energy
CCCSC(=S)C(N)CC=O,0
CCCSC(=S)[C@@H](N)[C@H]1CO1,98 ± 3
CCCS/C(S)=C(\N)C1CO1,103 ± 3

isomer,energy
C=C=C(Cl)CF,0
FC(Cl)=C1CC1,16 ± 2
FCCC#CCl,17 ± 2
FC1C/C1=C\Cl,25 ± 2

isomer,energy
CC#CC#CCC(C)=O,0
CC#CC#C/C=C(\C)O,19 ± 2
C=C(O)CC#CC#CC,46 ± 2
C=C=C=C=CCC(C)=O,46 ± 2
CC#CC1=C=CC(C)O1,183 ± 2

isomer,energy
C[C@@H]1CCC[C@@H]1P,0
CCCC1(C)CP1,35 ± 2
CCC/C(C)=C\P,46 ± 2
CCCC(C)C=P,53 ± 2

isomer,energy
C=C(C[C@@H](C)O)[C@@H](C)N,0
C=C([C@@H](C)N)[C@@H](C)CO,7 ± 3
C[C@@H](N)[C@]1(C)OC[C@@H]1C,36 ± 3

isomer,energy
CC1=NNCC1(C)O,0
C[C@@H]1N=NC[C@]1(C)O,24 ± 2
C=C1NNCC1(C)O,60 ± 2
CC1=[NH+][N-]CC1(C)O,104 ± 2

isomer,energy
C/C(=C/Cl)CC(C)F,0
C[C@@H]1C[C@H](F)[C@@]1(C)Cl,7 ± 2
C=CC(C)(C)C(F)Cl,17 ± 2
C/C(=C/F)C(C)CCl,18 ± 2
C/C(=C(/F)Cl)C(C)C,22 ± 2
C=C(CCC)C(F)Cl,24 ± 2
C[C@@H]1C[C@@]1(C)[C@H](F)Cl,34 ± 2

isomer,energy
C/C=C1\CCO1,0
CC#CCCO,12 ± 1
CC(O)=C1CC1,18 ± 1
C=C=C(C)CO,23 ± 1
CC1=CC1CO,103 ± 1